Easiest reactions found, calculated (electronic energies, gas phase; products apart; ±0.8 kcal/mol)

C[Si](C)(C)NC(=O)NC(F)F
→ C[Si](C)(C)OC(=N)NC(F)F: activation energy 23.8 kcal/mol, ΔE 7.5 kcal/mol  ([1,3] shift of a group)
→ C[Si](C)(C)/N=C(/O)NC(F)F: activation energy 46.5 kcal/mol, ΔE 17.4 kcal/mol  ([1,3] hydrogen shift)
→ C[Si](C)(C)[NH2+]/C([O-])=N/C(F)F: activation energy 51.0 kcal/mol, ΔE 30.7 kcal/mol  ([1,3] hydrogen shift)
→ C[Si](C)(C)N=C=O.NC(F)F: activation energy 55.9 kcal/mol, ΔE 10.6 kcal/mol
→ C[Si](C)(C)NC1(O)NC1(F)F: activation energy 82.8 kcal/mol, ΔE 50.6 kcal/mol